Calculated reactions (electronic energies, gas phase; closed-shell steps only; ±0.7 kcal/mol)

product, barrier (kcal/mol)

Start: O=NOCC(O)CCO
O=NOC(CO)CCO	40
N=O.O=CC(O)CCO	44
C=C(O)CCO.O=NO	62
O.O=NO/C=C/CCO	74  (loss of water)
CON=O.O=CCCO	95
C=O.CC(O)CON=O	95  (loss of formaldehyde)

* * *

Start: C#CCC(O)CP(=O)(O)O
C#CCC1CP(O)(O)(O)O1	29
C=C=C.O=CCP(=O)(O)O	49
C#CCC(O)C=P(O)(O)O	65  ([1,3] hydrogen shift)
C#C/C=C\O.C=P(O)(O)O	69
C=C1CC(CP(=O)(O)O)O1	79
C=C1CC(O)C=P(O)(O)O1	97

* * *

Start: COCC(O)COP(=O)(OC)OC
COCC(O)COP1(O)(OC)CO1	70
COCC=O.COP(=O)(OC)OC	98
COC.COP(=O)(OC)OCC=O	105